Calculated reaction energies (gas phase, electronic energies; products apart; closed-shell steps only; ±0.02 eV)

# O=C(O)C(Br)CCC1CC1

| product | reaction energy (eV) |
|---|---|
| C=CCCCC(Br)C(=O)O | -0.21 |
| BrCCCC1CC1.O=C=O | -0.32 |
| O=C(O)C1(Br)CCCCC1 | -1.28 |
| CC/C=C\CC(Br)C(=O)O | -0.31 |
| O[C@@H]1O[C@H](C2CC2)C[C@@H]1Br | +0.68 |

* * *

# C=CC(Br)CCC=O

| product | reaction energy (eV) |
|---|---|
| OC1CC=C(Br)CC1 | -0.53 |
| BrC1CC=COCC1 | -0.02 |
| C/C=C/Br.C=CC=O | +1.05 |
| C/C=C\Br.C=CC=O | +1.02 |
| BrC1=CCOCCC1 | +0.19 |
| C=CC(Br)C/C=C/O | +0.39 |